[1,4] shift of a group: 6 computed examples (gas phase, electronic energies; closed-shell steps only)

(barrier, reaction energy; kcal/mol)
C=C(C)C(Br)N=C=S → C=C(C)/C=N\[C]SBr: 40.6 ± 0.7, +25.1 ± 0.6
COC(=O)C[S-] → CSCC(=O)[O-]: 49.2 ± 0.4, -14.7 ± 0.4
CC=C=C=NC1=CC(C)O1 → C/C=C1/C#[N+][C-]=CC(C)O1: 56.5 ± 0.7, +27.5 ± 0.7
CC=C=C=NC1=CC(C)O1 → C/C=C1\C#[N+][C-]=CC(C)O1: 56.8 ± 0.7, +28.4 ± 0.7
CN(CS(C)=O)[N+](=O)[O-] → CN(CS(C)(=O)=O)N=O: 68.0 ± 2.1, -38.2 ± 0.6
[S-]CC1CCC1 → [CH2-]C1CCSC1: 68.5 ± 2.0, +30.7 ± 0.4